Calculated reactions, lowest barriers found (gas phase, electronic energies; closed-shell steps only)

CCC1(C)CC1

| product | barrier (kcal/mol) | reaction energy (kcal/mol) | kind |
|---|---|---|---|
| C=C(CC)CC | 78.1 ± 2.0 | -5.7 ± 0.2 |  |
| C/C=C(\C)CC | 98.7 ± 0.2 | -6.9 ± 0.2 |  |